Computed reactions and their energies (gas phase, no zero-point energy; relative to separate molecules; products apart, ions in contact; closed-shell steps only; machine-learned potential)

Reactions of C=NOC

| product | reaction energy (eV) |
|---|---|
| C#N.CO | -1.04 ± 0.01 |
| C=NCO | -1.26 ± 0.01 |

* * *

Reactions of C=C(F)NC(C)(F)CN

| product | reaction energy (eV) |
|---|---|
| C=C(F)/N=C(\C)CN.F | 0.71 ± 0.03 |
| C=C(F)N/C(C)=C\N.F | 0.68 ± 0.03 |
| C=C(F)/N=C(/C)CN.F | 0.82 ± 0.03 |
| C/C(F)=C\N.CC(=N)F | 0.62 ± 0.03 |
| C=C=NC(C)(F)CN.F | 0.91 ± 0.03 |
| C/C(F)=N/C(C)(F)CN | -0.30 ± 0.03 |

* * *

Reactions of COC(C)(C)CCBr

| product | reaction energy (eV) |
|---|---|
| Br.C=CC(C)(C)OC | 0.93 ± 0.03 |
| CC(C)=CCBr.CO | 0.72 ± 0.02 |
| C=C(C)CCBr.CO | 0.79 ± 0.02 |
| CCC(C)(C)OCBr | -0.11 ± 0.02 |
| C=O.CC(C)CCBr | 0.51 ± 0.02 |
| COCC(C)(C)CBr | 0.00 ± 0.02 |
| COC(C)CCCBr | 0.04 ± 0.02 |

* * *

Reactions of C[Si@H]1CN(S)[C@@](C)(CCl)C1

| product | reaction energy (eV) |
|---|---|
| C[SiH]1CC2(C)C[N+]2(S)C1.[Cl-] | 1.69 ± 0.03 |
| C/C(=C\Cl)C[SiH](C)CNS | 0.57 ± 0.03 |
| C[SiH2]CC(C)(CCl)N1CS1 | 1.06 ± 0.03 |
| C[Si@@H]1C[C@H](CCl)CN(S)C1 | 0.00 ± 0.03 |

* * *

Reactions of C#CC=S.C=CC(N)CO

| product | reaction energy (eV) |
|---|---|
| N[C@H](CO)[C@H]1CC=C=CS1 | -1.04 ± 0.03 |
| N[C@H](CO)[C@@H]1CC=C=CS1 | -0.91 ± 0.03 |
| C[C@H](C=C=C=S)[C@H](N)CO | -1.26 ± 0.03 |
| C=C=CSNC(C=C)CO | -0.58 ± 0.03 |
| C=C=CSOCC(N)C=C | -0.34 ± 0.03 |

* * *

Reactions of N[C@H](Cl)C[C@@H]1CO1

| product | reaction energy (eV) |
|---|---|
| Cl.N=CCC1CO1 | 0.82 ± 0.02 |
| NC(Cl)CCC=O | -0.99 ± 0.02 |
| NC(Cl)/C=C/CO | -0.35 ± 0.02 |
| NC(Cl)/C=C\CO | -0.21 ± 0.02 |
| Cl.N/C=C/C1CO1 | 0.83 ± 0.02 |
| N[C@]1(Cl)C[C@@H]1CO | -0.16 ± 0.02 |